Calculated reactions, lowest barriers found (electronic energies, gas phase; products apart; ±0.6 kcal/mol)

reactant: C[C@@](N)(Cl)N[C@@H](F)C=S
product: CC(=N)NC(F)C=S.Cl
reaction energy: 8 kcal/mol
barrier: 13 kcal/mol

reactant: C[C@@](N)(Cl)N[C@@H](F)C=S
product: CC(N)(Cl)/N=C\C=S.F
reaction energy: 15 kcal/mol
barrier: 43 kcal/mol

reactant: C[C@@](N)(Cl)N[C@@H](F)C=S
product: CC(N)(Cl)NC=C=S.F
reaction energy: 20 kcal/mol
barrier: 57 kcal/mol

reactant: C[C@@](N)(Cl)N[C@@H](F)C=S
product: CC(N)(Cl)N/C(F)=C\S
reaction energy: -3 kcal/mol
barrier: 67 kcal/mol